Isomers, calculated energies in kJ/mol (gas phase, no zero-point energy; best shapes found; machine-learned potential, ±2 kJ/mol)

| isomer | energy |
|---|---|
| C[C@H]1N[C@H](CN)CO1 | 0 |
| C=C(CN)NC(C)O | 8 |
| C/C=N/C(CN)CO | 31 |
| CC(N)OC/C=C/N | 44 |
| C/C=N\C(CN)CO | 45 |

| isomer | energy |
|---|---|
| C=C1CC(Br)(C=S)CO1 | 0 |
| C=C(CC(Br)=C=S)OC | 89 |
| CO[C@]12CC(=S)[C@@]1(Br)C2 | 121 |
| C=C(CSC#CBr)OC | 170 |

| isomer | energy |
|---|---|
| CC(Cl)N(C)C=O | 0 |
| CNC(Cl)CC=O | 59 |
| C=CN(C)C(O)Cl | 90 |
| CN1[C@H](O)C[C@H]1Cl | 99 |
| C=NC(Cl)CCO | 100 |

| isomer | energy |
|---|---|
| C#C/C(=C/C=C\C)C(=O)Cl | 0 |
| C#CC1=C(Cl)OC(C)C=C1 | 15 |
| C#CC(/C=C\C=C)C(=O)Cl | 29 |
| C#CC(=C=O)/C=C\C(C)Cl | 51 |
| C#C/C(C=C=CC)=C(/O)Cl | 113 |